Isomers by computed energy, eV (gas phase, no zero-point energy; best shapes found; ±0.03 eV)

C[C@@H]1C=CN(C)[C@]1(C)F < CC1=C[C@H](F)N(C)[C@@H]1C < C=C/C(C)=C\C(F)NC < C/C=C(/C)C(F)/C=N/C
0.00, 0.11, 0.74, 0.88